Calculated reactions (gas phase, electronic energies; relative to separate molecules)

reaction, barrier (kcal/mol)
F.O=CCCO>>OCCC(O)F,34.5 ± 0.4
F.O=COc1ccccc1>>OC(F)Oc1ccccc1,33.5 ± 0.7
F.O=COc1ccccc1>>O=CF.Oc1ccccc1,36.2 ± 0.7
F.O=COc1ccccc1>>O=COC1(F)C=CC=CC1,60.6 ± 0.7
F.O=COc1ccccc1>>O=COC1=CC=CC(F)C1,63.0 ± 0.7
F.O=COc1ccccc1>>O=COC1=CCC(F)C=C1,64.2 ± 0.7
F.O=COc1ccccc1>>O=COC1=CC=CCC1F,64.2 ± 0.7
F.O=COc1ccccc1>>O=CO[C@@H]1C=CC=C[C@H]1F,66.7 ± 0.7
F.O=COc1ccccc1>>O=CO[C@H]1C=C[C@H](F)C=C1,73.9 ± 0.8
F.O=Cc1ccncc1>>OC(F)c1ccncc1,35.4 ± 0.6
F.O=Cc1ccncc1>>O/C=C1/C=CN=CC1F,38.6 ± 0.7
F.O=Cc1ccncc1>>O=CC1=CC=NC(F)C1,61.9 ± 0.6
F.O=Cc1ccncc1>>O=CC1(F)C=CN=CC1,62.2 ± 0.6
F.O=Cc1ccncc1>>O=CC1=CC=NCC1F,66.5 ± 0.6
F.O=Cc1ccncc1>>O=C[C@@H]1C=CN=C[C@H]1F,68.6 ± 0.6
CC(=O)C=O.F>>C[C@@]1(F)O[C@@H]1O,28.5 ± 0.5
CC(=O)C=O.F>>CC(O)(F)C=O,34.3 ± 0.4
CC(=O)C=O.F>>CC(=O)C(O)F,36.3 ± 0.4
COC(=O)C=O.F>>CO[C@@]1(O)O[C@@H]1F,30.2 ± 0.5
COC(=O)C=O.F>>COC(=O)C(O)F,37.2 ± 0.5
CSC=O.S>>CSC(O)S,36.9 ± 0.4
CSC=O.S>>CS.O=CS,41.1 ± 0.4